Calculated reaction energies (gas phase, no zero-point energy; relative to separate molecules; products apart, ions in contact; closed-shell steps only; machine-learned potential)

{
 "reactant": "N[C@@H]1O[C@]1(O)Br",
 "reactions_kcal_mol": [
  {
   "product": "[Br-].[NH2+]=CC(=O)O",
   "reaction_energy": -20.2,
   "error": 0.5,
   "type": "loss of bromide"
  },
  {
   "product": "NC(O)C(=O)Br",
   "reaction_energy": -22.1,
   "error": 0.4
  },
  {
   "product": "N=CC(O)(O)Br",
   "reaction_energy": -16.2,
   "error": 0.4
  }
 ]
}

{
 "reactant": "C=C(C)SCS",
 "reactions_kcal_mol": [
  {
   "product": "C[C-](C)[S+]1CS1",
   "reaction_energy": 25.3,
   "error": 0.4
  },
  {
   "product": "C=S.CC(C)=S",
   "reaction_energy": 21.1,
   "error": 0.4
  },
  {
   "product": "C=C(C)S.C=S",
   "reaction_energy": 25.5,
   "error": 0.4
  },
  {
   "product": "CC1CSCS1",
   "reaction_energy": -17.7,
   "error": 0.4
  },
  {
   "product": "C=C=C.SCS",
   "reaction_energy": 38.1,
   "error": 0.4
  }
 ]
}

{
 "reactant": "C#C[C@@H]1CN[C@]1(C)F",
 "reactions_kcal_mol": [
  {
   "product": "C#CC1CN=C1C.F",
   "reaction_energy": 13.7,
   "error": 0.6,
   "type": "loss of hydrogen fluoride"
  },
  {
   "product": "C#CC1CNC1=C.F",
   "reaction_energy": 20.1,
   "error": 0.6,
   "type": "loss of hydrogen fluoride"
  },
  {
   "product": "C=C=CCNC(=C)F",
   "reaction_energy": 0.3,
   "error": 0.6
  }
 ]
}

{
 "reactant": "C=CN=C=C(N)CC",
 "reactions_kcal_mol": [
  {
   "product": "CC/C(N)=C1/CC=N1",
   "reaction_energy": -8.1,
   "error": 0.6,
   "type": "ring closure (ring of 4)"
  },
  {
   "product": "C=C/N=C/C(=N)CC",
   "reaction_energy": -20.7,
   "error": 0.6,
   "type": "[1,3] hydrogen shift"
  },
  {
   "product": "C=C/N=C(\\[C]N)CC",
   "reaction_energy": 16.7,
   "error": 0.6,
   "type": "[1,2] shift of a group"
  },
  {
   "product": "C/C=N\\[C]C(=N)CC",
   "reaction_energy": 8.4,
   "error": 0.6,
   "type": "[1,6] hydrogen shift"
  },
  {
   "product": "C=C/N=C\\C(N)=C\\C",
   "reaction_energy": -13.5,
   "error": 0.6,
   "type": "[1,3] hydrogen shift"
  }
 ]
}

{
 "reactant": "O[C@@H]1C[C@H]1BS",
 "reactions_kcal_mol": [
  {
   "product": "O=CCCBS",
   "reaction_energy": -15.7,
   "error": 0.4
  },
  {
   "product": "S[B-]1=CCC[OH+]1",
   "reaction_energy": 6.7,
   "error": 0.4
  },
  {
   "product": "CC(O)/C=B/S",
   "reaction_energy": 12.6,
   "error": 0.4
  },
  {
   "product": "O.SBC1=CC1",
   "reaction_energy": 33.8,
   "error": 0.4,
   "type": "loss of water"
  },
  {
   "product": "CC(BS)C=O",
   "reaction_energy": -15.5,
   "error": 0.4
  }
 ]
}

{
 "reactant": "B1CC=C=CN1.O=C=C(Br)C=O",
 "reactions_kcal_mol": [
  {
   "product": "O=C=C(Br)[C@@H]1O[C@@H]2NBCC=C12",
   "reaction_energy": -40.9,
   "error": 0.9,
   "type": "[2+2] cycloaddition"
  },
  {
   "product": "O=C=C(Br)[C@@H]1O[C@H]2NBCC=C12",
   "reaction_energy": -39.6,
   "error": 0.9,
   "type": "[2+2] cycloaddition"
  }
 ]
}

{
 "reactant": "C=CCNCS.FC1C=C1S",
 "reactions_kcal_mol": [
  {
   "product": "F[C@@H]1C(=S)[C@H]1CCCNCS",
   "reaction_energy": -28.5,
   "error": 0.8,
   "type": "addition"
  },
  {
   "product": "F[C@@H]1C[C@@]1(S)C/C=C\\NCS",
   "reaction_energy": -41.9,
   "error": 0.8,
   "type": "addition"
  },
  {
   "product": "FC1=CC1(S)CCCNCS",
   "reaction_energy": -11.3,
   "error": 0.8,
   "type": "addition"
  }
 ]
}

{
 "reactant": "C/C=C(/C)[C@@H]1C[C@@]1(N)O",
 "reactions_kcal_mol": [
  {
   "product": "CC/C(C)=C\\CC(=N)O",
   "reaction_energy": -24.4,
   "error": 0.6
  },
  {
   "product": "CC1=C[C@](N)(O)C[C@@H]1C",
   "reaction_energy": -27.9,
   "error": 0.6,
   "type": "[1,3] shift of a group"
  },
  {
   "product": "C/C=C(/C)C1CC1=N.O",
   "reaction_energy": 23.4,
   "error": 0.6,
   "type": "loss of water"
  },
  {
   "product": "C/C=C(/C)C1=C(N)C1.O",
   "reaction_energy": 30.3,
   "error": 0.6,
   "type": "loss of water"
  }
 ]
}

{
 "reactant": "O=C1C[C@@H](O)C[C@H]1SCO",
 "reactions_kcal_mol": [
  {
   "product": "O[C@H]1C[C@H]2SCO[C@@]2(O)C1",
   "reaction_energy": -3.6,
   "error": 0.7
  },
  {
   "product": "OC1=CCC(O)C1.OC=S",
   "reaction_energy": 19.9,
   "error": 0.7
  },
  {
   "product": "C=O.O=C1C[C@@H](O)C[C@H]1S",
   "reaction_energy": 21.0,
   "error": 0.7,
   "type": "loss of formaldehyde"
  },
  {
   "product": "C[C@@H](O)C[C@H]1SCOC1=O",
   "reaction_energy": -8.6,
   "error": 0.7
  },
  {
   "product": "OCSC1=C(O)CC(O)C1",
   "reaction_energy": 6.7,
   "error": 0.7,
   "type": "[1,3] hydrogen shift"
  },
  {
   "product": "CC(=O)C(CC=O)SCO",
   "reaction_energy": 7.5,
   "error": 0.7
  },
  {
   "product": "CC(SCO)C(=O)CC=O",
   "reaction_energy": 5.6,
   "error": 0.7
  }
 ]
}

{
 "reactant": "C=C1C=NC1.CN(O)C(=N)N",
 "reactions_kcal_mol": [
  {
   "product": "CN(O)C(=N)NCC1C=NC1",
   "reaction_energy": -17.9,
   "error": 0.8,
   "type": "addition"
  },
  {
   "product": "CN(OC1(C)C=NC1)C(=N)N",
   "reaction_energy": -18.9,
   "error": 0.8,
   "type": "addition"
  },
  {
   "product": "CN(O)/C(N)=N/CC1C=NC1",
   "reaction_energy": -18.7,
   "error": 0.8,
   "type": "addition"
  },
  {
   "product": "CN(O)/C(N)=N\\CC1C=NC1",
   "reaction_energy": -12.7,
   "error": 0.8,
   "type": "addition"
  }
 ]
}

{
 "reactant": "COC(O)SF.OCC12[CH-][S+]1O2",
 "reactions_kcal_mol": [
  {
   "product": "CO[C@@H](O[C@@]1(CO)CSO1)SF",
   "reaction_energy": -19.7,
   "error": 0.8
  }
 ]
}

{
 "reactant": "COC(C)(CN)OCCl",
 "reactions_kcal_mol": [
  {
   "product": "CC1(CN)OCCO1.Cl",
   "reaction_energy": -0.8,
   "error": 0.6,
   "type": "loss of hydrogen chloride"
  },
  {
   "product": "C=C(CN)OCCl.CO",
   "reaction_energy": 25.7,
   "error": 0.6,
   "type": "loss of methanol"
  }
 ]
}